Computed reactions and barriers (gas phase, no zero-point energy; reactants and products apart; ±0.6 kcal/mol)

reactant: FC(F)C[N:1]=C=[NH:2].[CH:3]#[N:4]
product: FC(F)C[N:1](C#[N:2])[CH:3]=[NH:4]
bonds: broken N2–H5; formed N1–C3, H5–N4
barrier: 29.3 kcal/mol
reaction energy: -16.3 kcal/mol

reactant: FC(F)CN=[C:1]=[NH:2].N#[CH:3]
product: N#[C:3]/[C:1](=N\CC(F)F)[NH2:2]
bonds: broken C3–H4; formed C1–C3, N2–H4
barrier: 34.7 kcal/mol
reaction energy: -23.0 kcal/mol

reactant: N=[C:2]=N[CH2:1]C(F)F.[CH:3]#[N:4]
product: N=[C:2](/N=[CH:1]/C(F)F)[CH:3]=[NH:4]
bonds: broken C1–H5; formed C2–C3, H5–N4
barrier: 42.9 kcal/mol
reaction energy: -3.9 kcal/mol

reactant: N=[C:2]=N[CH2:1]C(F)F.[CH:3]#[N:4]
product: N=[C:2](/N=[CH:1]\C(F)F)[CH:3]=[NH:4]
bonds: broken C1–H5; formed C2–C3, H5–N4
barrier: 43.5 kcal/mol
reaction energy: -1.9 kcal/mol

reactant: N=[C:2]=N[CH2:1]C(F)F.[CH:3]#[N:4]
product: N=[C:2](/N=[CH:1]\C(F)F)[N:4]=[CH2:3]
bonds: broken C1–H5; formed C2–N4, H5–C3
barrier: 48.0 kcal/mol
reaction energy: 2.4 kcal/mol

reactant: FC(F)CN=C=[NH:1].[CH:2]#[N:3]
product: FC(F)CN=C=[N:1][CH:2]=[NH:3]
bonds: broken N1–H4; formed N1–C2, H4–N3
barrier: 58.2 kcal/mol
reaction energy: -7.0 kcal/mol

reactant: COCC[N:1]=C=[NH:2].[CH:3]#[N:4]
product: COCC[N:1](C#[N:2])[CH:3]=[NH:4]
bonds: broken N2–H5; formed N1–C3, H5–N4
barrier: 30.4 kcal/mol
reaction energy: -15.0 kcal/mol

reactant: COC[CH2:1]N=[C:2]=N.[CH:3]#[N:4]
product: COC/[CH:1]=N/[C:2](=N)[CH:3]=[NH:4]
bonds: broken C1–H5; formed C2–C3, H5–N4
barrier: 42.4 kcal/mol
reaction energy: -5.7 kcal/mol

reactant: COC[CH2:1]N=[C:2]=N.[CH:3]#[N:4]
product: COC/[CH:1]=N\[C:2](=N)[CH:3]=[NH:4]
bonds: broken C1–H5; formed C2–C3, H5–N4
barrier: 42.4 kcal/mol
reaction energy: -5.3 kcal/mol

reactant: COCCN=C=[NH:1].[CH:2]#[N:3]
product: COCCN=C=[N:1][CH:2]=[NH:3]
bonds: broken N1–H4; formed N1–C2, H4–N3
barrier: 59.2 kcal/mol
reaction energy: -8.8 kcal/mol

reactant: N=C=NCC[O:1][CH3:2].[CH:3]#[N:4]
product: N=C=NCC[O:1]/[CH:3]=[N:4]\[CH3:2]
bonds: broken O1–C2; formed O1–C3, C2–N4
barrier: 77.0 kcal/mol
reaction energy: -15.2 kcal/mol

reactant: N=[C:2]=[N:1]CCO[CH3:3].[CH:4]#[N:5]
product: N=[C:2]1[N:1]([CH:4]=[NH:5])CCO[CH2:3]1
bonds: broken C3–H6; formed N1–C4, C2–C3, H6–N5
barrier: 78.5 kcal/mol
reaction energy: -33.4 kcal/mol

reactant: NC(=O)C[N:1]=C=[NH:2].[CH:3]#[N:4]
product: NC(=O)C[N:1](C#[N:2])[CH:3]=[NH:4]
bonds: broken N2–H5; formed N1–C3, H5–N4
barrier: 29.1 kcal/mol
reaction energy: -16.0 kcal/mol

reactant: N=C=NCC([NH2:1])=[O:2].[CH:3]#[N:4]
product: N=C=NCC(=[NH:1])[O:2][CH:3]=[NH:4]
bonds: broken N1–H5; formed O2–C3, H5–N4
barrier: 29.9 kcal/mol
reaction energy: 8.4 kcal/mol

reactant: N=[C:2]=N[CH2:1]C(N)=O.[CH:3]#[N:4]
product: N=[C:2](/N=[CH:1]/C(N)=O)[N:4]=[CH2:3]
bonds: broken C1–H5; formed C2–N4, H5–C3
barrier: 40.3 kcal/mol
reaction energy: -3.9 kcal/mol

reactant: N=[C:2]=N[CH2:1]C(N)=O.[CH:3]#[N:4]
product: N=[C:2](/N=[CH:1]/C(N)=O)[CH:3]=[NH:4]
bonds: broken C1–H5; formed C2–C3, H5–N4
barrier: 40.6 kcal/mol
reaction energy: -7.2 kcal/mol

reactant: NC(=O)CN=C=[NH:1].[CH:2]#[N:3]
product: NC(=O)CN=C=[N:1][CH:2]=[NH:3]
bonds: broken N1–H4; formed N1–C2, H4–N3
barrier: 58.0 kcal/mol
reaction energy: -7.3 kcal/mol

reactant: C=C(C)C[N:1]=C=[NH:2].[CH:3]#[N:4]
product: C=C(C)C[N:1](C#[N:2])[CH:3]=[NH:4]
bonds: broken N2–H5; formed N1–C3, H5–N4
barrier: 27.3 kcal/mol
reaction energy: -17.5 kcal/mol

reactant: C=C(C)[CH2:1]N=[C:2]=N.[CH:3]#[N:4]
product: C=C(C)/[CH:1]=N\[C:2](=N)[CH:3]=[NH:4]
bonds: broken C1–H5; formed C2–C3, H5–N4
barrier: 38.6 kcal/mol
reaction energy: -13.3 kcal/mol

reactant: C=C(C)[CH2:1]N=[C:2]=N.[CH:3]#[N:4]
product: C=C(C)/[CH:1]=N/[C:2](=N)[N:4]=[CH2:3]
bonds: broken C1–H5; formed C2–N4, H5–C3
barrier: 38.9 kcal/mol
reaction energy: -10.1 kcal/mol

reactant: N=C=NCC([CH3:1])=[CH2:2].[CH:3]#[N:4]
product: N=C=NCC(=[CH2:1])[CH2:2][N:4]=[CH2:3]
bonds: broken C1–H5; formed C2–N4, H5–C3
barrier: 45.0 kcal/mol
reaction energy: 0.5 kcal/mol

reactant: ClCN=[C:1]=[NH:2].[FH:3]
product: ClC/N=[C:1](/[NH2:2])[F:3]
bonds: broken F3–H4; formed C1–F3, N2–H4
barrier: 29.2 kcal/mol
reaction energy: -18.0 kcal/mol

reactant: N=[C:2]=[N:1]CCl.[FH:3]
product: N=[C:2]([NH:1]CCl)[F:3]
bonds: broken F3–H4; formed N1–H4, C2–F3
barrier: 31.1 kcal/mol
reaction energy: -20.6 kcal/mol

reactant: C=CCCN=[C:1]=[NH:2].[FH:3]
product: C=CCC/N=[C:1](/[NH2:2])[F:3]
bonds: broken F3–H4; formed C1–F3, N2–H4
barrier: 25.3 kcal/mol
reaction energy: -17.4 kcal/mol

reactant: C=CCC[N:1]=[C:2]=N.[FH:3]
product: C=CCC[NH:1][C:2](=N)[F:3]
bonds: broken F3–H4; formed N1–H4, C2–F3
barrier: 29.3 kcal/mol
reaction energy: -18.9 kcal/mol

reactant: C(C[CH:3]=[CH2:4])N=[C:1]=[NH:2].[FH:5]
product: C1C[CH:3]([CH2:4][F:5])[C:1]([NH2:2])=N1
bonds: broken F5–H6; formed C1–C3, N2–H6, C4–F5
barrier: 33.8 kcal/mol
reaction energy: -32.6 kcal/mol

reactant: N=C=NCC[CH:1]=[CH2:2].[FH:3]
product: N=C=NCC[CH:1]([CH3:2])[F:3]
bonds: broken F3–H4; formed C1–F3, C2–H4
barrier: 43.1 kcal/mol
reaction energy: -16.5 kcal/mol

reactant: N=C=NCC[CH:1]=[CH2:2].[FH:3]
product: N=C=NCC[CH2:1][CH2:2][F:3]
bonds: broken F3–H4; formed C1–H4, C2–F3
barrier: 50.8 kcal/mol
reaction energy: -12.3 kcal/mol

reactant: CS(=O)C[N:1]=[C:2]=N.[FH:3]
product: CS(=O)C[NH:1][C:2](=N)[F:3]
bonds: broken F3–H4; formed N1–H4, C2–F3
barrier: 32.7 kcal/mol
reaction energy: -18.3 kcal/mol

reactant: BrCN=[C:1]=[NH:2].[FH:3]
product: BrC/N=[C:1](/[NH2:2])[F:3]
bonds: broken F3–H4; formed C1–F3, N2–H4
barrier: 29.1 kcal/mol
reaction energy: -18.4 kcal/mol

reactant: N=[C:2]=[N:1]CBr.[FH:3]
product: N=[C:2]([NH:1]CBr)[F:3]
bonds: broken F3–H4; formed N1–H4, C2–F3
barrier: 31.9 kcal/mol
reaction energy: -20.9 kcal/mol

reactant: COC(=O)CN=[C:1]=[NH:2].[FH:3]
product: COC(=O)C/N=[C:1](/[NH2:2])[F:3]
bonds: broken F3–H4; formed C1–F3, N2–H4
barrier: 26.3 kcal/mol
reaction energy: -17.7 kcal/mol

reactant: COC(=O)C[N:1]=[C:2]=N.[FH:3]
product: COC(=O)C[NH:1][C:2](=N)[F:3]
bonds: broken F3–H4; formed N1–H4, C2–F3
barrier: 30.4 kcal/mol
reaction energy: -20.2 kcal/mol

reactant: CO[C:1](CN=C=N)=[O:2].[FH:3]
product: CO[C:1](CN=C=N)([OH:2])[F:3]
bonds: broken F3–H4; formed C1–F3, O2–H4
barrier: 34.2 kcal/mol
reaction energy: -0.1 kcal/mol

reactant: C[O:2][C:1](=O)CN=C=N.[FH:3]
product: C[OH:2].N=C=NC[C:1](=O)[F:3]
bonds: broken C1–O2, F3–H4; formed C1–F3, O2–H4
barrier: 39.6 kcal/mol
reaction energy: 11.4 kcal/mol

reactant: ClCCN=[C:1]=[NH:2].[FH:3]
product: ClCC/N=[C:1](/[NH2:2])[F:3]
bonds: broken F3–H4; formed C1–F3, N2–H4
barrier: 24.4 kcal/mol
reaction energy: -18.0 kcal/mol

reactant: N=[C:2]=[N:1]CCCl.[FH:3]
product: N=[C:2]([NH:1]CCCl)[F:3]
bonds: broken F3–H4; formed N1–H4, C2–F3
barrier: 30.9 kcal/mol
reaction energy: -19.6 kcal/mol

reactant: OCN=[C:1]=[NH:2].[FH:3]
product: OC/N=[C:1](/[NH2:2])[F:3]
bonds: broken F3–H4; formed C1–F3, N2–H4
barrier: 26.7 kcal/mol
reaction energy: -17.1 kcal/mol

reactant: N=[C:2]=[N:1]CO.[FH:3]
product: N=[C:2]([NH:1]CO)[F:3]
bonds: broken F3–H4; formed N1–H4, C2–F3
barrier: 30.5 kcal/mol
reaction energy: -22.7 kcal/mol

reactant: CN=[C:1]=[NH:2].[FH:3]
product: C/N=[C:1](/[NH2:2])[F:3]
bonds: broken F3–H4; formed C1–F3, N2–H4
barrier: 25.2 kcal/mol
reaction energy: -17.6 kcal/mol

reactant: C[N:1]=[C:2]=N.[FH:3]
product: C[NH:1][C:2](=N)[F:3]
bonds: broken F3–H4; formed N1–H4, C2–F3
barrier: 28.7 kcal/mol
reaction energy: -19.6 kcal/mol

reactant: N=C=[N:2][CH3:1].[FH:3]
product: N=C=[NH:2].[CH3:1][F:3]
bonds: broken C1–N2, F3–H4; formed C1–F3, N2–H4
barrier: 73.2 kcal/mol
reaction energy: 6.3 kcal/mol